Loss of ethane: 12 computed examples (gas phase, electronic energies; closed-shell steps only; machine-learned potential, ±0.6 kcal/mol)

barrier in kcal/mol
CCP(CC)/C(O)=C\N → CC.CC/P=C(\O)C=N: 66.9
CC[C@H](S)[C@@](C)(S)CC → CC.CCC(S)C(C)=S: 73.3
CC[C@](S)(CON)[C@@H](C)S → CC.CC(S)C(=S)CON: 77.8
CCC(S)C(Cl)=C(C)C → CC.CC(C)=C(Cl)C=S: 80.7
CC[C@](S)(CON)[C@@H](C)S → CC.C[C@H]1S[C@]1(S)CON: 84.8
CCC(O)(F)CC → CC.CCC(=O)F: 85.9
C=C(CCC)C(O)(CC)CO → C=C(CCC)C(=O)CO.CC: 86.4
CC/C(N)=N\C(=N)N(C)C → CC.CN(C)C(=N)N=C=N: 97.3
CC[C@](N)(CBr)[Si@](C)(O)C[SiH3] → CC.C[Si](O)(C[SiH3])C(=N)CBr: 101.8
BOCC(C)(N)CC → BOCC(C)=N.CC: 102.7
C=CCC(C)(CC)NN → C=CC/C(C)=N/N.CC: 103.3
CCC(C=N)NCC(F)=S → CC.N=C/C=N\CC(F)=S: 108.5